Calculated reaction energies (electronic energies, gas phase; reactants and products apart; closed-shell steps only; from a machine-learned potential, ±3 kJ/mol)

Reactant: C#C/C(=C/C)C1=CON1
Product: C#C/C(=C/C)C(=N)C=O
Reaction energy: -233 kJ/mol

Reactant: C#C/C(=C/C)C1=CON1
Product: C#C/C(C=C)=C1/CON1
Reaction energy: -2 kJ/mol

Reactant: C=C1SCC1(O)S
Product: C=C1SCC1=S.O
Reaction energy: 31 kJ/mol

Reactant: C=C1SCC1(O)S
Product: C=C1SCC1=O.S
Reaction energy: 24 kJ/mol

Reactant: C=C1SCC1(O)S
Product: C[C@@]12SC[C@]1(O)S2
Reaction energy: -7 kJ/mol

Reactant: C=C1SCC1(O)S
Product: C=C(SC)C(O)=S
Reaction energy: -44 kJ/mol

Reactant: O=P(O)(O)OCF
Product: O=P([O-])(O)[OH+]CF
Reaction energy: 135 kJ/mol

Reactant: O=P(O)(O)OCF
Product: O=P([O-])([OH2+])OCF
Reaction energy: 133 kJ/mol

Reactant: O=P(O)(O)OCF
Product: C=O.O=P(O)(O)F
Reaction energy: 37 kJ/mol

Reactant: O=P(O)(O)OCF
Product: OP1(O)(O)OC1F
Reaction energy: 186 kJ/mol

Reactant: C=CCCOP(=O)(O)O
Product: O=P1(O)OCCCCO1
Reaction energy: -39 kJ/mol

Reactant: C=CCCOP(=O)(O)O
Product: C=CCCOP(=O)([O-])[OH2+]
Reaction energy: 138 kJ/mol

Reactant: C=CCCOP(=O)(O)O
Product: C=C1CCO[PH](O)(O)O1
Reaction energy: 179 kJ/mol

Reactant: C=N[C@@](C)(Cl)[C@H](C)C#N
Product: CC=C=NC/N=C(/C)Cl
Reaction energy: 106 kJ/mol

Reactant: C=N[C@@](C)(Cl)[C@H](C)C#N
Product: CC=C=NC/N=C(\C)Cl
Reaction energy: 124 kJ/mol

Reactant: C=N[C@@](C)(Cl)[C@H](C)C#N
Product: C/N=C(\C)Cl.C=CC#N
Reaction energy: 108 kJ/mol

Reactant: C=CC1=NOCC(C)C1
Product: C=CC1=CC(C)C[OH+][N-]1
Reaction energy: 245 kJ/mol

Reactant: C=CC1=NOCC(C)C1
Product: C=CC.C=CC(=C)N=O
Reaction energy: 219 kJ/mol

Reactant: C=CC1=NOCC(C)C1
Product: C=CC1=NCC(CO)C1
Reaction energy: -120 kJ/mol

Reactant: C=CC1=NOCC(C)C1
Product: C=C/C(=C/C(C)C)N=O
Reaction energy: 108 kJ/mol

Reactant: CCC1(N(C)O)NCS1
Product: CC/C(=[NH+]\CS)N(C)[O-]
Reaction energy: -7 kJ/mol

Reactant: CCC1(N(C)O)NCS1
Product: C=[NH+]C([S-])(CC)N(C)O
Reaction energy: 87 kJ/mol

Reactant: CCC1(N(C)O)NCS1
Product: C=NC1(CC)NCS1.O
Reaction energy: -79 kJ/mol

Reactant: O=P(O)(O)OCc1cccs1
Product: O=P([O-])([OH2+])OCc1cccs1
Reaction energy: 134 kJ/mol

Reactant: O=P(O)(O)OCc1cccs1
Product: O=P1(O)OCC2(CC=CS2)O1
Reaction energy: 59 kJ/mol

Reactant: O=P(O)(O)OCc1cccs1
Product: OP12(O)OCC13C=CC(O2)S3
Reaction energy: 253 kJ/mol

Reactant: O=P(O)(O)OCc1cccs1
Product: OP1(O)(O)OC=C2SC=CC21
Reaction energy: 172 kJ/mol

Reactant: O=P(O)(O)OCc1cccs1
Product: O=P(O)(O)OCC=C=CC=S
Reaction energy: 197 kJ/mol

Reactant: O=P(O)(O)OCc1cccs1
Product: C=C=CC(=S)COP(=O)(O)O
Reaction energy: 200 kJ/mol

Reactant: C1=CN2NN12.NC1C=C1O
Product: N[C@@H]1C(=O)[C@@H]1[C@H]1CN2NN12
Reaction energy: -244 kJ/mol

Reactant: C1=CN2NN12.NC1C=C1O
Product: N[C@@H]1C=C1O[C@H]1CN2NN12
Reaction energy: -136 kJ/mol

Reactant: CBC.COCOP(=O)(O)O
Product: C.CBOP(=O)(O)OCOC
Reaction energy: -131 kJ/mol

Reactant: CCNSN.COCC(P)P
Product: CCNSPC(P)COC.N
Reaction energy: -84 kJ/mol

Reactant: C=C(CN)CCS
Product: C=C(C)CN.C=S
Reaction energy: 111 kJ/mol

Reactant: C=C(CN)CCS
Product: C[C@@]1(CN)C[C@@H]1S
Reaction energy: 28 kJ/mol

Reactant: C=C(CN)CCS
Product: CC1(CCS)CN1
Reaction energy: 36 kJ/mol